Easiest reactions found, calculated (gas phase, electronic energies; reactants and products apart; closed-shell steps only; from a machine-learned potential)

From N#C/C=N\C(=O)Cl

| product | barrier (kJ/mol) | reaction energy (kJ/mol) | kind |
|---|---|---|---|
| N#CC(Cl)N=C=O | 153 ± 2 | -31 ± 2 | [1,3] shift of a group |
| O=C=NC=C=NCl | 231 ± 9 | +156 ± 2 | [1,5] shift of a group |
| C#N.N#CC(=O)Cl | 363 ± 9 | +56 ± 2 | loss of hydrogen cyanide |

* * *

From C=C(F)C1=CCNC1N

| product | barrier (kJ/mol) | reaction energy (kJ/mol) | kind |
|---|---|---|---|
| C=C(F)/C(C=N)=C/CN | 225 ± 3 | +53 ± 3 |  |
| C=C(F)C1=CCN=C1.N | 232 ± 3 | +24 ± 3 | loss of ammonia |

* * *

From C=C=C1OCCCC1C

| product | barrier (kJ/mol) | reaction energy (kJ/mol) | kind |
|---|---|---|---|
| C=CCC(C)C(=O)C=C | 249 ± 2 | -59 ± 2 |  |
| C=CCCCOC#CC | 255 ± 2 | +117 ± 2 |  |
| C=C=C=C(C)CCCO | 353 ± 2 | +71 ± 2 |  |

* * *

From CCC(C)/C=N/C#N

| product | barrier (kJ/mol) | reaction energy (kJ/mol) | kind |
|---|---|---|---|
| C/C=C\C.C=NC#N | 305 ± 2 | +129 ± 2 |  |
| CC/C(C)=C\NC#N | 311 ± 2 | +11 ± 2 | [1,3] hydrogen shift |
| CC[C@@H]1C[C@@H]1N=C=N | 324 ± 2 | +67 ± 2 |  |

* * *

From C=C1COC/C(=C(/C)F)O1

| product | barrier (kJ/mol) | reaction energy (kJ/mol) | kind |
|---|---|---|---|
| C=C(F)[C@@]12COC[C@]1(C)O2 | 199 ± 3 | 0 ± 3 |  |
| C=C(C=O)OC(=C)C(C)F | 263 ± 3 | -14 ± 3 |  |
| C=C1COCC(=O)C1(C)F | 281 ± 9 | -74 ± 3 | [1,3] shift of a group |
| C=C=C1COCC(=C)O1.F | 317 ± 3 | +122 ± 3 | loss of hydrogen fluoride |

* * *

From C#CC1=NCNCC1C

| product | barrier (kJ/mol) | reaction energy (kJ/mol) | kind |
|---|---|---|---|
| C#C/C(N=C)=C(\C)CN | 267 ± 3 | +55 ± 3 |  |
| C.C#CC1=CCNC=N1 | 346 ± 3 | +41 ± 3 | loss of methane |
| C#C[C@@]12C[C@@H]1CNCN2 | 366 ± 9 | +71 ± 3 |  |
| C#C/C(CC)=N/CN=C | 470 ± 3 | +83 ± 3 |  |

* * *

From CC(C)=C(C)O/C=C/Cl

| product | barrier (kJ/mol) | reaction energy (kJ/mol) | kind |
|---|---|---|---|
| C=C(C)[C@@]1(C)O[C@H]1CCl | 194 ± 3 | -4 ± 3 |  |
| C=C=C(C)C.O=CCCl | 253 ± 3 | +90 ± 3 |  |
| C#CCl.CC(=O)C(C)C | 273 ± 3 | +103 ± 3 |  |
| C=C=C(C)C.O/C=C/Cl | 317 ± 3 | +126 ± 3 |  |

* * *

From C1=CCCPC=1.CC(=O)NN1NO1

| product | barrier (kJ/mol) | reaction energy (kJ/mol) | kind |
|---|---|---|---|
| C/C(=N/N1NO1)OC1C=CPCC1 | 132 ± 4 | -146 ± 4 | addition |
| C/C(=N/N1NO1)OC1=CCCPC1 | 137 ± 4 | -157 ± 4 | addition |